Calculated reactions, lowest barriers found (gas phase, no zero-point energy; reactants and products apart; machine-learned potential)

reaction, reaction energy, barrier (kJ/mol)
CC/C(=N/C)OCPO >> CCC1(NC)OCPO1  -34 ± 3  137 ± 3
CC/C(=N/C)OCPO >> C=PO.CCC(=O)NC  -45 ± 3  174 ± 3
CC/C(=N/C)OCPO >> CC/C(=N/C)OPCO  +7 ± 3  225 ± 3
CC/C(=N/C)OCPO >> C=PO.CC/C(O)=N/C  +15 ± 3  246 ± 3
CC/C(=N/C)OCPO >> CC/C=N/C.O=PCO  +65 ± 3  252 ± 3
CC/C(=N/C)OCPO >> C/C=C(\NC)OCPO  +41 ± 3  286 ± 3
CCO/C=N/C.O=C1NN=C1F >> C=N[C@@H](OCC)N1NC(=O)[C@@H]1F  -72 ± 4  130 ± 4
CCO/C=N/C.O=C1NN=C1F >> C=N[C@@H](OCC)[C@@]1(O)NN=C1F  -13 ± 4  180 ± 4
CN(O)C[Si](O)(O)N=O >> C=NC.O=N[Si](O)(O)O  -206 ± 9  81 ± 9
CN(O)C[Si](O)(O)N=O >> C=NC[Si](O)(O)N=O.O  -94 ± 9  234 ± 9